Computed reactions, easiest found (gas phase, no zero-point energy; products apart; closed-shell steps only)

# C/N=C/C[SiH3]
1. CN/C=C\[SiH3]; reaction energy +2.8 ± 0.3 kcal/mol, barrier 59.2 ± 0.3 kcal/mol  ([1,3] hydrogen shift)

* * *

# C/N=C(/CF)CC(C)=O
1. C=N[C@]1(CF)C[C@]1(C)O; reaction energy +20.5 ± 0.6 kcal/mol, barrier 47.6 ± 0.6 kcal/mol
2. CN/C(=C/F)CC(C)=O; reaction energy +1.8 ± 0.6 kcal/mol, barrier 62.9 ± 0.6 kcal/mol  ([1,3] hydrogen shift)
3. C=NC(=C)CF.CC=O; reaction energy +29.6 ± 0.6 kcal/mol, barrier 64.8 ± 0.6 kcal/mol  (loss of acetaldehyde)
4. C=C(O)C/C(CF)=N\C; reaction energy +11.0 ± 0.6 kcal/mol, barrier 69.6 ± 0.6 kcal/mol  ([1,3] hydrogen shift)
5. C=N[C@]1(CF)C[C@@H](C)O1; reaction energy +14.8 ± 0.6 kcal/mol, barrier 72.4 ± 0.6 kcal/mol

* * *

# C/N=C(\CC#N)C[N+](=O)[O-]
1. C/N=C(\CC#N)CON=O; reaction energy +1.9 ± 0.7 kcal/mol, barrier 63.3 ± 0.7 kcal/mol  ([1,2] shift of a group)
2. C/N=C(/C=[N+](\[O-])O)CC#N; reaction energy +9.1 ± 0.7 kcal/mol, barrier 67.5 ± 0.7 kcal/mol  ([1,3] hydrogen shift)
3. C=[N+]([O-])O/C(CC#N)=N/C; reaction energy +18.9 ± 0.7 kcal/mol, barrier 72.0 ± 0.7 kcal/mol  ([1,3] shift of a group)
4. C/[N+]([O-])=C(\CC#N)CN=O; reaction energy +28.4 ± 0.7 kcal/mol, barrier 73.9 ± 0.7 kcal/mol  ([1,4] shift of a group)

* * *

# C/N=C(\Cc1ccc(N)cc1)NC(C)=O
1. C/N=C1\C[C@H]2C=CC(N)=C[C@@H]2OC(C)=N1; reaction energy +36.6 ± 1.1 kcal/mol, barrier 66.8 ± 1.1 kcal/mol

* * *

# C/N=C(/COC(F)(F)F)N(C)C
1. C.C=N/C(COC(F)(F)F)=N/C; reaction energy +13.4 ± 0.8 kcal/mol, barrier 73.2 ± 0.9 kcal/mol  (loss of methane)

* * *

# C/N=C(\O)CC(C)=O
1. C=C(C)O.CN=C=O; reaction energy +16.1 ± 0.6 kcal/mol, barrier 36.6 ± 0.6 kcal/mol
2. CN1C(=O)CC1(C)O; reaction energy -1.6 ± 0.6 kcal/mol, barrier 40.0 ± 0.6 kcal/mol
3. CN/C(O)=C\C(C)=O; reaction energy -2.9 ± 0.6 kcal/mol, barrier 57.9 ± 0.6 kcal/mol  ([1,3] hydrogen shift)
4. C=C(O)C/C(O)=N/C; reaction energy +11.6 ± 0.6 kcal/mol, barrier 73.0 ± 0.6 kcal/mol  ([1,3] hydrogen shift)

* * *

# C/N=C(/C)C1CO1
1. C=N/C(C)=C\CO; reaction energy -12.8 ± 0.5 kcal/mol, barrier 54.7 ± 2.1 kcal/mol
2. C/N=C(/C)CC=O; reaction energy -22.0 ± 0.5 kcal/mol, barrier 62.0 ± 2.1 kcal/mol
3. CN/C(C)=C\C=O; reaction energy -34.1 ± 0.5 kcal/mol, barrier 63.2 ± 2.1 kcal/mol
4. C=C(NC)C1CO1; reaction energy -0.8 ± 0.5 kcal/mol, barrier 65.6 ± 0.5 kcal/mol  ([1,3] hydrogen shift)
5. C=N/C(C)=C/CO; reaction energy -10.6 ± 0.5 kcal/mol, barrier 68.6 ± 0.6 kcal/mol
6. C=N/C(C)=C/OC; reaction energy -2.0 ± 0.5 kcal/mol, barrier 73.6 ± 0.6 kcal/mol
7. C/N=C1/CC1CO; reaction energy +8.3 ± 0.5 kcal/mol, barrier 80.1 ± 0.5 kcal/mol
8. C/N=C1\OCC1C; reaction energy -16.8 ± 0.5 kcal/mol, barrier 80.3 ± 0.5 kcal/mol

* * *

# C/N=C(\Cl)COC(F)(F)F
1. CN/C(Cl)=C/OC(F)(F)F; reaction energy +9.9 ± 0.7 kcal/mol, barrier 66.7 ± 0.7 kcal/mol  ([1,3] hydrogen shift)
2. C/N=C(\Cl)CF.O=C(F)F; reaction energy +11.6 ± 0.7 kcal/mol, barrier 74.4 ± 0.7 kcal/mol
3. CN1C(F)(Cl)COC1(F)F; reaction energy -7.2 ± 0.7 kcal/mol, barrier 82.4 ± 0.8 kcal/mol
4. C=NC(=C)Cl.OC(F)(F)F; reaction energy +15.6 ± 0.7 kcal/mol, barrier 85.8 ± 0.7 kcal/mol